Computed reactions, easiest found (electronic energies, gas phase; reactants and products apart; machine-learned potential, ±0.9 kcal/mol)

From N=CP1NC1=O.OCC=C(O)O

| product | barrier (kcal/mol) | reaction energy (kcal/mol) | kind |
|---|---|---|---|
| N/C=P\NC(=O)C(CO)C(=O)O | 13 | -75 |  |
| N=CP1N=C1O.O=C(O)CCO | 13 | -17 |  |
| O=C(O)C(CO)NCP1=[NH+]C=1[O-] | 31 | -36 | addition |